Computed reactions, easiest found (electronic energies, gas phase; reactants and products apart; closed-shell steps only)

C=P(C)(C)C.C[Si](C)(C)Cl
  C[Si](C)(Cl)CP(C)(C)(C)C   energy change 3.2 ± 0.7 kcal/mol, Ea = 29.0 ± 0.7 kcal/mol  (addition)
  C=P(C)(C)C[Si](C)(C)C.Cl   energy change 26.7 ± 0.7 kcal/mol, Ea = 62.3 ± 0.7 kcal/mol
  C.C=P(C)(C)C[Si](C)(C)Cl   energy change -2.8 ± 0.7 kcal/mol, Ea = 87.8 ± 0.7 kcal/mol
  C.CP(C)CC[Si](C)(C)Cl   energy change -26.2 ± 0.7 kcal/mol, Ea = 88.4 ± 0.8 kcal/mol
C=C/C=C/OC.CC[Si](C)(C)Cl
  C/C=C\C(CC[Si](C)(C)Cl)OC   energy change -18.4 ± 0.8 kcal/mol, Ea = 58.1 ± 2.2 kcal/mol  (addition)
CONC1=C=NSC1O
  CON[C@]1(C#N)S[C@H]1O   energy change -62.2 ± 2.1 kcal/mol, Ea = 4.8 ± 2.1 kcal/mol  ([1,3] shift of a group)
  CONC(=C=N[S-])C=[OH+]   energy change -40.2 ± 2.1 kcal/mol, Ea = 11.4 ± 2.1 kcal/mol  (ring opening)